Isomers by computed energy, kcal/mol (gas phase, electronic energies; best shapes found; from a machine-learned potential, ±0.6 kcal/mol)

isomer,energy
C=C1OC(C)=CN=C1C,0.0
C=C1NC=C(C)OC1=C,11.7
C=C1OC2(C)C=[NH+][C-]1C2,66.7